Calculated reaction path (gas phase, no zero-point energy; machine-learned potential, ±0.7 kcal/mol)

CC#Cc1ccc(F)cc1 → C=C=C=C1C=CC(F)=CC1 ([1,5] hydrogen shift)

17
reactant, positions in Å
C 0.57 -1.11 -0.02
C 1.09 -2.20 -0.01
C 1.72 -3.52 0.03
C -0.04 0.18 -0.02
C -0.99 0.51 0.95
C -1.59 1.76 0.97
C -1.22 2.68 -0.00
F -1.80 3.90 0.01
C -0.29 2.39 -0.98
C 0.30 1.14 -0.99
H 1.58 -4.04 -0.92
H 1.29 -4.13 0.82
H 2.79 -3.43 0.21
H -1.25 -0.22 1.70
H -2.32 2.03 1.72
H -0.04 3.14 -1.72
H 1.03 0.89 -1.74

17
transition state, 84.8 kcal/mol above the reactant
C -0.72 -1.96 -0.16
C 0.42 -2.47 -0.20
C 1.77 -2.20 -0.26
C -0.83 -0.56 -0.08
C -1.57 0.13 0.89
C -1.34 1.47 1.12
C -0.37 2.15 0.35
F -0.23 3.47 0.58
C 0.35 1.55 -0.62
C 0.22 0.13 -0.82
H 2.23 -2.15 -1.24
H 2.43 -2.48 0.54
H 1.24 -0.63 -0.34
H -2.31 -0.40 1.46
H -1.88 2.01 1.88
H 1.00 2.14 -1.25
H 0.40 -0.21 -1.83

17
product, 40.9 kcal/mol relative to the reactant
C 0.44 -1.44 0.06
C 0.82 -2.64 0.06
C 1.21 -3.90 0.06
C 0.05 -0.16 0.06
C -0.94 0.30 1.01
C -1.36 1.58 1.03
C -0.81 2.53 0.08
F -1.30 3.78 0.18
C 0.10 2.22 -0.84
C 0.63 0.82 -0.95
H 1.95 -4.26 -0.64
H 0.81 -4.61 0.78
H 1.72 0.84 -0.83
H -1.34 -0.42 1.71
H -2.09 1.93 1.74
H 0.46 2.98 -1.52
H 0.46 0.44 -1.96

Changing bonds at start, saddle and product (Å; atoms numbered as listed): C3–H13 1.09, 1.65, 4.85; C10–H13 5.33, 1.36, 1.09